[R]c1ccco1 with ammonium (hydrogen transfer between molecules): computed barriers for 10 substituents R (gas phase, no zero-point energy; relative to the pair in contact; products in contact; lowest routes found; from a machine-learned potential, ±0.5 kcal/mol)

R = mercapto: Sc1ccco1.[NH4+] → N.SC1C=CC=[O+]1

| R | barrier (kcal/mol) | reaction energy (kcal/mol) |
|---|---|---|
| isopropyl | 19.8 | +15.3 |
| oxiranyl | 32.0 | +29.7 |
| bromo | 20.4 | +18.0 |
| silyl | 14.2 | +10.9 |
| H | 17.7 | +14.8 |
| mercapto | 21.0 | +18.6 |
| fluoro | 24.4 | +20.5 |
| chloromethyl | 16.3 | +13.0 |
| acetoxy | 33.8 | +30.4 |
| hydroxymethyl | 15.7 | +10.1 |